Calculated reaction path (gas phase, electronic energies; ±2 kJ/mol)

C[C@@H](NF)[C@@H](S)ON → CC(C=S)NF.NO

17
reactant, positions in Å
C 0.769 -0.321 1.928
C 0.566 0.377 0.598
N 1.842 0.473 -0.108
F 2.205 -0.876 -0.442
C -0.517 -0.261 -0.272
S -2.151 -0.311 0.523
O -0.537 0.475 -1.471
N -1.260 -0.277 -2.460
H 0.995 -1.374 1.774
H -0.119 -0.246 2.548
H 1.609 0.139 2.443
H 0.298 1.427 0.760
H 1.641 0.836 -1.038
H -0.279 -1.302 -0.487
H -2.150 0.972 0.907
H -2.202 0.107 -2.432
H -0.843 0.048 -3.324

17
transition state, 174 kJ/mol above the reactant
C 0.874 -0.473 1.972
C 0.622 0.324 0.705
N 1.836 0.388 -0.107
F 2.092 -0.951 -0.552
C -0.578 -0.229 -0.034
S -2.183 0.006 0.698
O -0.794 0.725 -1.267
N -1.210 -0.081 -2.401
H 1.062 -1.517 1.733
H 0.009 -0.411 2.626
H 1.747 -0.072 2.481
H 0.416 1.368 0.958
H 1.600 0.831 -0.992
H -0.376 -1.196 -0.487
H -1.720 1.014 -0.699
H -2.108 -0.464 -2.089
H -1.419 0.624 -3.101

17
product, +68 kJ/mol relative to the reactant
C 1.047 -0.631 2.065
C 0.403 -0.126 0.782
N 1.357 -0.204 -0.326
F 1.615 -1.605 -0.531
C -0.872 -0.871 0.504
S -2.360 -0.285 0.744
O -0.545 1.983 -1.552
N -0.775 0.812 -2.341
H 1.264 -1.694 1.992
H 0.381 -0.463 2.910
H 1.981 -0.097 2.229
H 0.179 0.938 0.860
H 0.856 0.023 -1.187
H -0.739 -1.884 0.129
H -1.368 2.480 -1.526
H -1.638 0.392 -2.013
H -0.917 1.122 -3.296

Changing bonds at start, saddle and product (Å; atoms numbered as listed): C5–O7 1.41, 1.57, 3.53; S6–H15 1.34, 1.78, 3.71; O7–H15 2.92, 1.12, 0.96